Easiest reactions found, calculated (gas phase, electronic energies; reactants and products apart; closed-shell steps only; from a machine-learned potential)

Start: CC(C)(C#CCCl)ON
  CC(C)=C=CCCl.N=O   Ea = 191 ± 3 kJ/mol, reaction energy 97 ± 3 kJ/mol
  CC(C)=C=C=CCl.NO   Ea = 297 ± 3 kJ/mol, reaction energy 95 ± 3 kJ/mol

---

Start: C[C@@H]1OCC=C[C@H]1O
  C=C/C=C/O.CC=O   Ea = 218 ± 1 kJ/mol, reaction energy 88 ± 1 kJ/mol  (retro-[4+2] cycloaddition)
  CC1C=CC=CO1.O   Ea = 295 ± 2 kJ/mol, reaction energy 31 ± 1 kJ/mol  (loss of water)
  C=CC(O)/C=C\CO   Ea = 305 ± 1 kJ/mol, reaction energy 79 ± 1 kJ/mol
  C[C@@H]1OCC[C@H]2O[C@@H]12   Ea = 312 ± 1 kJ/mol, reaction energy 43 ± 1 kJ/mol
  C=CCC(O)C(C)=O   Ea = 313 ± 1 kJ/mol, reaction energy -20 ± 1 kJ/mol
  CC1=CC=CCO1.O   Ea = 314 ± 1 kJ/mol, reaction energy 24 ± 1 kJ/mol  (loss of water)
  C=CCOC(C)C=O   Ea = 384 ± 1 kJ/mol, reaction energy 61 ± 1 kJ/mol
  CCOC/C=C\C=O   Ea = 393 ± 1 kJ/mol, reaction energy 52 ± 1 kJ/mol

---

Start: N/N=C/CONS
  N/N=C/CO.N=S   Ea = 163 ± 2 kJ/mol, reaction energy -16 ± 9 kJ/mol
  N.N#CCONS   Ea = 255 ± 2 kJ/mol, reaction energy -69 ± 2 kJ/mol  (loss of ammonia)

---

Start: C/C=N/C=C\F.OCN1CC1O
  C[C@@H](N/C=C\F)OCN1C[C@H]1O   Ea = 170 ± 4 kJ/mol, reaction energy -62 ± 4 kJ/mol  (addition)
  CC/N=C\[C@@H](F)O[C@H]1CN1CO   Ea = 231 ± 4 kJ/mol, reaction energy -72 ± 4 kJ/mol  (addition)
  CC/N=C\[C@@H](F)OCN1C[C@@H]1O   Ea = 246 ± 4 kJ/mol, reaction energy -62 ± 4 kJ/mol  (addition)
  C[C@@H](/N=C\CF)[C@]1(O)CN1CO   Ea = 249 ± 4 kJ/mol, reaction energy -96 ± 4 kJ/mol  (addition)

---

Start: C=N[C@@]1(C)CC[C@@H](O)[C@H]1F
  C[C@@]12CC[C@@H](OCN1)[C@H]2F   Ea = 217 ± 3 kJ/mol, reaction energy -43 ± 3 kJ/mol
  C=N[C@@]1(C)CC=C[C@H]1F.O   Ea = 290 ± 3 kJ/mol, reaction energy 63 ± 3 kJ/mol  (loss of water)
  [CH]N[C@@]1(C)CC[C@@H](O)[C@H]1F   Ea = 357 ± 3 kJ/mol, reaction energy 154 ± 3 kJ/mol  ([1,2] hydrogen shift)
  C=N[C@@](C)(CC)[C@H](F)C=O   Ea = 375 ± 3 kJ/mol, reaction energy 52 ± 3 kJ/mol
  C=NC(C)(CF)CCC=O   Ea = 395 ± 3 kJ/mol, reaction energy 38 ± 3 kJ/mol
  CN1O[C@@H]2CC[C@@]1(C)[C@@H]2F   Ea = 415 ± 3 kJ/mol, reaction energy 122 ± 3 kJ/mol

---

Start: F[B-](F)(F)[N+]#CC1CC1
  FB(F)/N=C(\F)C1CC1   Ea = 170 ± 3 kJ/mol, reaction energy 80 ± 3 kJ/mol  ([1,3] shift of a group)
  C=C(C)C#[N+][B-](F)(F)F   Ea = 321 ± 9 kJ/mol, reaction energy -30 ± 3 kJ/mol
  F[B-](F)(F)[NH+]=C=C1CC1   Ea = 453 ± 3 kJ/mol, reaction energy 124 ± 3 kJ/mol
  F[B-](F)(F)/[NH+]=C1/[C@H]2C[C@@H]12   Ea = 471 ± 3 kJ/mol, reaction energy 104 ± 3 kJ/mol

---

Start: CC/C(F)=C(\[SiH3])CN(N)SC
  C.C=C(F)C(=[SiH2])CN(N)SC   Ea = 368 ± 9 kJ/mol, reaction energy 164 ± 3 kJ/mol  (loss of methane)

---

Start: C/C(N=O)=N\S.C/C=C/C=C=S
  C/C=C/C1ON=C(C)N(S)C1=S   Ea = 89 ± 9 kJ/mol, reaction energy -217 ± 9 kJ/mol  ([4+2] cycloaddition)
  C/C=C/C1C(=S)ON=C(C)N1S   Ea = 97 ± 9 kJ/mol, reaction energy -205 ± 9 kJ/mol  ([4+2] cycloaddition)